Calculated reactions (electronic energies, gas phase; closed-shell steps only)

FC(F)(F)O/C=C\[CH:3]1[CH2:1][CH2:2]1 → FC(F)(F)O/C=C\[CH:3]=[CH:1]\[CH3:2] (rearrangement): broken C1–H4, C2–C3; formed C2–H4; barrier 61.0 ± 2.1 kcal/mol   ΔE -10.9 ± 0.7 kcal/mol

FC(F)(F)O/C=C\[CH:3]1[CH2:1][CH2:2]1 → FC(F)(F)O/C=C\[CH2:3][CH:1]=[CH2:2] (rearrangement): broken C1–H4, C2–C3; formed C3–H4; barrier 62.0 ± 2.1 kcal/mol   ΔE -4.3 ± 0.7 kcal/mol

FC(F)(F)[O:3]/[CH:2]=[CH:1]\C1CC1 → FC(F)(F)[O:3][C:1](C1CC1)=[CH2:2] (rearrangement): broken C1–H4, C2–O3; formed C1–O3, C2–H4; barrier 87.1 ± 0.7 kcal/mol   ΔE -0.4 ± 0.7 kcal/mol